Calculated relative energies of isomers, kJ/mol (gas phase, no zero-point energy; best shapes found; ±1.7 kJ/mol)

CO[C@H]1O[C@H](C)CCC1=O  0
COC1=C(O)CCC(C)O1  41
C/C=C\CC(=O)C(O)OC  53
C=C[C@@H](C)O[C@@H](C=O)OC  125